Calculated reaction energies (electronic energies, gas phase; relative to separate molecules; from a machine-learned potential, ±0.03 eV)

From C=CO.N#Cc1ccccn1
* N=C(CC=O)c1ccccn1, reaction energy -0.87 eV  (addition)
* N#C[C@H]1N=CC=C[C@@H]1CC=O, reaction energy 0.10 eV  (addition)
* N#CC1=C=CC(CCO)C=N1, reaction energy 2.33 eV  (addition)